Calculated start, saddle point and product (electronic energies, gas phase; ±0.7 kcal/mol)

CC(C)N(N)C(O)/C=N/O → CC(C)N(N)C(O)C#N.O (loss of water)

Reactant (Å):
C -1.918 -0.287 -1.315
C -0.640 0.536 -1.253
C -0.078 0.713 -2.653
N 0.402 -0.061 -0.392
N 1.425 0.928 -0.252
C -0.087 -0.508 0.903
O -0.662 -1.788 0.716
C 1.035 -0.644 1.883
N 0.928 -0.066 3.011
O 2.023 -0.366 3.830
H -1.709 -1.297 -1.662
H -2.427 -0.356 -0.356
H -2.594 0.195 -2.020
H -0.889 1.527 -0.842
H 0.124 -0.265 -3.091
H -0.803 1.230 -3.281
H 0.843 1.287 -2.634
H 1.218 1.558 0.520
H 2.298 0.462 -0.049
H -0.830 0.192 1.320
H -1.140 -2.009 1.520
H 1.873 -1.294 1.644
H 1.823 0.116 4.635

Transition state (Å), 62 kcal/mol above it:
C -1.940 -0.324 -1.372
C -0.705 0.554 -1.246
C -0.020 0.670 -2.596
N 0.272 0.042 -0.261
N 1.262 1.055 -0.089
C -0.335 -0.356 0.997
O -0.800 -1.672 0.867
C 0.725 -0.338 2.085
N 0.730 0.159 3.197
O 2.659 -0.815 3.201
H -1.662 -1.343 -1.634
H -2.539 -0.357 -0.465
H -2.564 0.084 -2.166
H -1.023 1.557 -0.918
H 0.253 -0.324 -2.953
H -0.700 1.122 -3.317
H 0.878 1.276 -2.529
H 0.969 1.750 0.594
H 2.114 0.624 0.241
H -1.150 0.319 1.297
H -1.425 -1.843 1.578
H 1.755 -0.942 2.008
H 3.467 -1.093 3.661

Product (Å), at -33 kcal/mol:
C -1.994 -0.308 -1.401
C -0.730 0.502 -1.150
C 0.116 0.527 -2.411
N 0.093 -0.022 -0.039
N 1.110 0.940 0.222
C -0.687 -0.359 1.137
O -1.202 -1.656 0.973
C 0.175 -0.335 2.345
N 0.792 -0.367 3.322
O 3.467 -0.158 1.915
H -1.750 -1.348 -1.603
H -2.698 -0.277 -0.572
H -2.493 0.110 -2.273
H -1.023 1.533 -0.895
H 0.361 -0.492 -2.705
H -0.443 0.997 -3.219
H 1.037 1.078 -2.249
H 0.769 1.696 0.812
H 1.898 0.492 0.676
H -1.503 0.362 1.311
H -1.933 -1.774 1.586
H 2.916 -0.370 2.675
H 3.941 -0.968 1.720

Bond lengths, start to saddle to product (Å; atoms in order): C8-H22 1.09, 1.20, 2.76; N9-O10 1.40, 2.16, 3.03; O10-H22 2.38, 1.50, 0.96


NSN1CCNCN1 → C1CNC[NH+]=N1.N[S-] (dissociation)

Reactant (Å):
N -2.108 0.547 2.462
S -1.635 0.621 0.858
N -0.033 -0.011 0.866
C 0.978 0.870 0.273
C 0.863 0.907 -1.243
N 0.957 -0.461 -1.743
C -0.080 -1.287 -1.148
N 0.149 -1.311 0.290
H -2.174 -0.394 2.821
H -1.545 1.123 3.070
H 1.950 0.468 0.558
H 0.849 1.863 0.696
H 1.672 1.499 -1.669
H -0.092 1.388 -1.508
H 0.857 -0.472 -2.749
H -1.092 -0.905 -1.372
H 0.007 -2.305 -1.522
H -0.513 -1.927 0.742

Transition state (Å), 35 kcal/mol above it:
N -2.256 1.180 2.030
S -2.619 0.896 0.458
N 0.046 -0.406 1.030
C 1.026 0.543 0.532
C 1.020 0.713 -0.978
N 1.160 -0.615 -1.562
C 0.025 -1.418 -1.171
N 0.006 -1.529 0.285
H -1.581 0.553 2.444
H -2.235 2.133 2.351
H 2.019 0.200 0.840
H 0.824 1.493 1.027
H 1.858 1.335 -1.286
H 0.084 1.205 -1.279
H 1.200 -0.562 -2.570
H -0.931 -0.970 -1.493
H 0.114 -2.421 -1.583
H -0.749 -2.114 0.609

Product (Å), at +30 kcal/mol:
N -2.453 -0.181 2.431
S -3.313 -1.327 1.658
N -0.115 0.145 0.773
C 1.161 0.783 0.500
C 1.445 0.976 -0.979
N 1.326 -0.332 -1.614
C -0.035 -0.794 -1.477
N -0.365 -0.880 -0.060
H -1.549 0.119 2.058
H -2.787 0.203 3.298
H 1.955 0.159 0.926
H 1.160 1.737 1.023
H 2.457 1.354 -1.117
H 0.740 1.707 -1.397
H 1.562 -0.278 -2.595
H -0.754 -0.116 -1.968
H -0.140 -1.789 -1.903
H -1.281 -1.274 0.129

Changing bonds at start, saddle and product (Å; atoms numbered as listed): S2-N3 1.72, 3.02, 3.63


O=C1OCC1=S → C=C=S.O=C=O (retro-[2+2] cycloaddition)

Reactant (Å):
O 1.055 -0.953 -1.931
C 0.459 -0.548 -0.993
O -0.808 -0.877 -0.566
C -0.742 0.026 0.583
C 0.653 0.426 0.162
S 1.811 1.400 0.659
H -0.809 -0.520 1.519
H -1.493 0.809 0.515

Transition state (Å), 51 kcal/mol above it:
O 1.159 -0.808 -1.812
C 0.275 -0.683 -1.045
O -0.879 -1.091 -0.800
C -0.657 0.219 0.779
C 0.614 0.521 0.314
S 1.938 1.364 0.527
H -0.811 -0.563 1.509
H -1.514 0.803 0.476

Product (Å), at -20 kcal/mol:
O 0.967 -0.986 -1.912
C -0.107 -1.331 -1.645
O -1.181 -1.684 -1.385
C -0.477 0.522 1.059
C 0.727 1.010 0.884
S 2.155 1.586 0.671
H -0.625 -0.364 1.659
H -1.333 1.009 0.616

Bond lengths, start to saddle to product (Å; atoms in order): C2-C5 1.52, 1.85, 3.55; O3-C4 1.46, 2.06, 3.37